Calculated reactions (gas phase, electronic energies; closed-shell steps only; ±0.7 kcal/mol)

reaction, barrier (kcal/mol)
CC=C=C(CCC)NC >> C=CC.CCC#CNC  62
CC=C=C(CCC)NC >> C=C/[C-]=C(/CCC)[NH2+]C  63